Isomers, calculated energies in eV (gas phase, electronic energies; best shapes found)

OCC1OC=CO1 < O=CCOC1CO1 < O/C=C\OC1CO1 < OC1C=[O+][CH-]CO1
0.00, 0.63 ± 0.01, 0.78 ± 0.01, 1.77 ± 0.01

---

CC(C)(C)N/C=C(\N)C=O < CC(C)(C)NCC(=N)C=O < CC(C)(C)/N=C/C(=N)CO < COC(C#N)NC(C)(C)C < CC(C)(C)NC1OCC1=N
0.00, 0.50 ± 0.03, 0.52 ± 0.03, 0.66 ± 0.03, 1.16 ± 0.03